Calculated reactions (gas phase, no zero-point energy; machine-learned potential, ±0.5 kcal/mol)

Start: Cl[C@H]1CC[C@@H](Br)O1

| product | barrier (kcal/mol) |
|---|---|
| Br.ClC1CC=CO1 | 43.1 |
| BrC1CC=CO1.Cl | 47.2 |
| O=CCCC(Cl)Br | 68.6 |
| Cl[C@H]1C[C@@H](Br)CO1 | 69.2 |
| Cl[C@@H]1CO[C@H](Br)C1 | 73.9 |
| OC(Br)C/C=C/Cl | 85.7 |